Calculated reactions, lowest barriers found (gas phase, no zero-point energy; products apart; closed-shell steps only; machine-learned potential, ±4 kJ/mol)

Reactions of O=C(CC(F)(F)F)NCC(F)F

| product | reaction energy (kJ/mol) | barrier (kJ/mol) | kind |
|---|---|---|---|
| O/C(CC(F)(F)F)=N/CC(F)F | 57 | 208 | [1,3] hydrogen shift |
| O/C(=C/C(F)(F)F)NCC(F)F | 100 | 262 | [1,3] hydrogen shift |
| O/C(=C\C(F)(F)F)NCC(F)F | 90 | 269 | [1,3] hydrogen shift |
| F.O=C(CC(F)(F)F)N/C=C\F | 89 | 303 | loss of hydrogen fluoride |
| F.O=C(C=C(F)F)NCC(F)F | 123 | 309 | loss of hydrogen fluoride |
| N=C(CC(F)(F)F)OCC(F)F | 78 | 321 | [1,3] shift of a group |
| NCC(F)F.O=C=CC(F)(F)F | 179 | 321 |  |
| CC(F)(F)F.O=C=NCC(F)F | 64 | 365 |  |

* * *

Reactions of C=CCNC(=O)CN=[N+]=[N-]

| product | reaction energy (kJ/mol) | barrier (kJ/mol) | kind |
|---|---|---|---|
| C=CC/N=C(/O)CN=[N+]=[N-] | 71 | 212 | [1,3] hydrogen shift |
| C=CCNC(=O)/N=N\N=C | 82 | 278 | [1,4] shift of a group |
| C=CCN1C(=O)CN=[N+]1[NH-] | 118 | 308 |  |
| CC1CN=C(CN=[N+]=[N-])O1 | -1 | 312 |  |

* * *

Reactions of COP(=O)(CC(=O)NCNC(C)=O)OC

| product | reaction energy (kJ/mol) | barrier (kJ/mol) | kind |
|---|---|---|---|
| C=P(O)(OC)OC.CC(=O)NCN=C=O | 270 | 270 |  |